Loss of methanethiol, calculated (gas phase, electronic energies; products apart; closed-shell steps only; ±0.6 kcal/mol)

(barrier, reaction energy; kcal/mol)
- CC[C@@H](C)C[C@@H](C)SC → C=CCC(C)CC.CS: 72.1, 24.3
- CS[C@@H](C)[C@](C)(Cl)CO → C=CC(C)(Cl)CO.CS: 74.0, 23.8
- CSC(C)(F)C[SiH3] → C=C(F)C[SiH3].CS: 69.2, 25.4
- C/C(CN)=C(/O)CS → CC(=C=O)CN.CS: 92.6, 19.4
- CSC(C)CC(C)C → C/C=C\C(C)C.CS: 67.5, 23.5
- CSC(C)CC(C)C → C=CCC(C)C.CS: 71.2, 24.3
- C/C(=C(\O)CS)C(C)C → CC(=C=O)C(C)C.CS: 96.9, 18.8